Computed reactions, easiest found (electronic energies, gas phase)

BSC1CC=C(O)O1
→ BS[C@H]1C[C@@H]1C(=O)O: ΔE = -12.8 ± 0.6 kcal/mol   barrier 43.9 ± 2.1 kcal/mol  ([1,3] shift of a group)
→ BSC(O)CC=C=O: ΔE = 7.1 ± 0.6 kcal/mol   barrier 52.9 ± 0.6 kcal/mol
→ BSC1CCC(=O)O1: ΔE = -23.8 ± 0.6 kcal/mol   barrier 56.3 ± 0.6 kcal/mol  ([1,3] hydrogen shift)